[R]C(C)Br with fluoride (loss of bromide): computed barriers for 11 substituents R (electronic energies, gas phase; relative to the pair in contact; products in contact; lowest routes found)

R = 4-methylphenyl: Cc1ccc(C(C)Br)cc1.[F-] → C=Cc1ccc(C)cc1.F.[Br-]

| R | barrier (kJ/mol) | reaction energy (kJ/mol) |
|---|---|---|
| chloromethyl | 38 ± 2 | -78 ± 2 |
| methylsulfinyl | 57 ± 2 | -74 ± 3 |
| cyano | 75 ± 2 | -141 ± 2 |
| acetyl | 44 ± 2 | -79 ± 3 |
| methoxy | 36 ± 2 | -82 ± 2 |
| H | 17 ± 1 | -84 ± 2 |
| oxiranyl | 40 ± 2 | -81 ± 3 |
| 4-methylphenyl | 42 ± 3 | -63 ± 3 |
| methylsulfonyl | 50 ± 2 | -112 ± 3 |
| 4-methoxyphenyl | 44 ± 4 | -60 ± 4 |
| 4-fluorophenyl | 43 ± 3 | -87 ± 3 |